Addition, calculated (electronic energies, gas phase; relative to separate molecules; machine-learned potential)

barrier, reaction energy in kcal/mol
CSC(=O)CS.ClC1CC#[N+][N-]1 | CSC(=O)CS[C@H]1C[C@H](Cl)N=N1 | -2 ± 2 | -91 ± 2
C/C=C1/N=CS1.CC(N)C=S | C/C=C1/NC(S/C=C(\C)N)S1 | 21 ± 1 | -26 ± 1
CC/C=C(/C)F.SC1=CC1Br | CCC[C@](C)(F)[C@H]1C(=S)[C@@H]1Br | 28 ± 1 | -34 ± 1
C=N/C(C)=C\S.CS/C=C\C=O | CSC(/C=C/[O-])C/N=C(\C)C=[SH+] | 29 ± 2 | +20 ± 2
C=C1CC2ON12.FC1NOC1=S | C[C@]1(SC2=C(F)NO2)C[C@H]2ON21 | 40 ± 1 | -7 ± 1
C=CSCCC.N#COCO | CCCSCCOCOC#N | 51 ± 1 | -16 ± 1